Loss of ethane, calculated (gas phase, no zero-point energy; products apart; closed-shell steps only; from a machine-learned potential, ±0.03 eV)

reaction energy, barrier in eV
CCC(OC)C(N)=C(N)N>>CC.CO/C=C(\N)C(=N)N  0.45  2.84
CCC(N)(O)N(O)CO>>CC.NC(=O)N(O)CO  -0.35  3.52
CCC1(N)C=NCO1>>CC.Nc1cnco1  0.31  3.04
C=C(C)C(N)(CC)OC>>C=C(C)C(=N)OC.CC  0.33  4.36
CCC/C(CC)=C(/C)P>>C=C(CC)C(C)=P.CC  0.84  3.17
CC[C@@H]1O[C@@H](OC)N=C1CO>>CC.COc1nc(CO)co1  0.32  3.45